[R]C=N with furan ([4+2] cycloaddition): calculated barriers for 5 substituents R (gas phase, no zero-point energy; relative to separate molecules; lowest routes found; from a machine-learned potential, ±3 kJ/mol)

R = aminomethyl: N=CCN.c1ccoc1 → NC[C@H]1N[C@H]2C=C[C@@H]1O2

barrier, reaction energy (kJ/mol)
R = trifluoromethyl, 92, -29
R = ethynyl, 93, -10
R = H, 95, -23
R = aminomethyl, 109, -1
R = fluoro, 124, 4